Computed activation energies (electronic energies, gas phase; closed-shell steps only; ±2 kJ/mol)

CC(Cl)C(=N)CF
- C=CC(=N)CF.Cl: barrier 261 kJ/mol
- CC(Cl)/C(N)=C\F: barrier 279 kJ/mol
- N=C(CF)CCCl: barrier 328 kJ/mol
- C[C@H](Cl)[C@]1(F)CN1: barrier 335 kJ/mol
- CC(CF)C(=N)Cl: barrier 351 kJ/mol
- N[C@]1(CF)C[C@@H]1Cl: barrier 373 kJ/mol
- CC(Cl)C#N.CF: barrier 374 kJ/mol
- C/C(Cl)=C(\N)CF: barrier 381 kJ/mol
- CCCl.N#CCF: barrier 428 kJ/mol
CC(CO)P(=O)(O)O
- CC1COP1(O)(O)O: barrier 126 kJ/mol
- CC(CO)P(=O)([O-])[OH2+]: barrier 182 kJ/mol
- CC(CO)=P(O)(O)O: barrier 291 kJ/mol
- OCC1CP1(O)(O)O: barrier 314 kJ/mol
- CC1C(O)P1(O)(O)O: barrier 335 kJ/mol